Isomers, calculated energies in kJ/mol (gas phase, electronic energies; best shapes found; from a machine-learned potential, ±2 kJ/mol)

CCC/C(=C/N)C(C)=S < CCC/C(C=N)=C(\C)S < C=C(S)/C(=C\N)CCC < CC[C@@H]1/C(=C(/C)S)[C@H]1N
0, 38, 51, 137

---

C=C/C=C/C=C=CO < C[C@@H]1C[C@@H]2C(=C=O)[C@H]12 < C=CCC1C=C1C=O < C1=C2[C@@H]3[C@H](CO1)C[C@H]23
0, 20, 73, 118